Isomers, calculated energies in kcal/mol (gas phase, electronic energies; best shapes found; ±0.7 kcal/mol)

CN(C)C1=CCCC(F)C1 < CN(C)C1=CCCC1CF < CN(C)/C=C/CC/C=C/F
0.0, 4.3, 24.5

CC(=O)NC1=CCCC1N < CC(=O)/N=C1\CCCC1N < CC/C=C(\C=N)NC(C)=O
0.0, 7.3, 14.8